Computed reactions and their energies (gas phase, no zero-point energy; reactants and products apart; closed-shell steps only; machine-learned potential)

reaction, reaction energy (kJ/mol)
CSC(N)(N=O)C1=CC1 -> CSC(N)=C1C=C1.N=O | 140 ± 9
CSC(N)(N=O)C1=CC1 -> CC(N)(SN=O)C1=CC1 | -27 ± 3
C#CC#N.CSC(F)(F)Cl -> N=C=C=CCSC(F)(F)Cl | 1 ± 3
C[C@@H]1OCC=C[C@]12CCO2 -> C=C1C=CCOC1C.C=O | 44 ± 2
C[C@@H]1OCC=C[C@]12CCO2 -> CC1OC=CC=C1CCO | -54 ± 2
C[C@@H]1OCC=C[C@]12CCO2 -> C=C.CC1OCC=CC1=O | 15 ± 2
C[C@@H]1OCC=C[C@]12CCO2 -> CCOC1=CC=COC1C | -41 ± 2
C[C@@H]1OCC=C[C@]12CCO2 -> CC1OCC=C=C1CCO | 137 ± 2
C[C@@H]1OCC=C[C@]12CCO2 -> CC1OCC=C/C1=C\CO | -33 ± 2
CBC1(CCC)C[BH2-][NH2+]1 -> BC[BH-](C)C(=[NH2+])CCC | 59 ± 3
CBC1(CCC)C[BH2-][NH2+]1 -> CBCC1(CCC)[BH2-][NH2+]1 | 21 ± 3
CBC1(CCC)C[BH2-][NH2+]1 -> BNC(C)(BC)CCC | -71 ± 3
CC#COC(Br)C=S -> CC(=C=O)S/C=C/Br | -159 ± 2
CC#COC(Br)C=S -> CC1=C=[O+][C@@H](Br)[C@H]1[S-] | 119 ± 9
CC#COC(Br)C=S -> CC#CO/C(Br)=C/S | 8 ± 2
C#CC(C#C)SC(N)N -> C#CC(S)C#C.N=CN | 49 ± 3
C#CC(C#C)SC(N)N -> C#CC=C=C.NC(N)=S | -53 ± 3
C#CC(C#C)SC(N)N -> C#C.C#CC=S.N=CN | 133 ± 3
C#CC(C#C)SC(N)N -> C#CC1(SC(N)N)C=C1 | 58 ± 3
COC1(C)[SiH2]N(C)CC1=O -> CO/C(C)=C1\CN(C)[SiH2]O1 | -76 ± 3
COC1(C)[SiH2]N(C)CC1=O -> C=O.CC1=C(O)CN(C)[SiH2]1 | 41 ± 3
COC1(C)[SiH2]N(C)CC1=O -> CO/C(C)=C(/O)C[N+](C)=[SiH-] | 129 ± 3
COC1(C)[SiH2]N(C)CC1=O -> C=N[SiH2]C(C)(OC)C(=C)O | 85 ± 3
COC1(C)[SiH2]N(C)CC1=O -> C=C1[SiH2]N(C)CC1=O.CO | 46 ± 3
COC1(C)[SiH2]N(C)CC1=O -> COC1(C)[SiH2]N(C)C=C1O | 37 ± 3
C=NC(O)/C=N/N -> C=N.N/N=C/C=O | 58 ± 2
C=NC(O)/C=N/N -> C#N.NN/C=C/O | 79 ± 2
C=NC(O)/C=N/N -> NN1CN=C(O)C1 | -60 ± 2
C=NC(O)/C=N/N -> C=NC(O)C#N.N | -47 ± 2
C=NC(O)/C=N/N -> CN1[C@@H](O)[C@@H]1N=N | 99 ± 2